Calculated relative energies of isomers, kcal/mol (gas phase, electronic energies; best shapes found; machine-learned potential)

C=C1C=N[C@@H](C)[C@H]1C  0.0
CC1=N[C@@H]2C[C@@H]2[C@@H]1C  5.8 ± 0.6
C=C/N=C\C(C)=C\C  21.6 ± 0.6
C=C/N=C\C(=C)CC  23.4 ± 0.6
C/C=N/C=C1/CC1C  35.1 ± 0.6

CC(=S)SC/C(S)=C(/C)F  0.0
CC(=S)S/C(CS)=C(\C)F  1.1 ± 0.7
C=C(S)S/C(CS)=C(\C)F  11.6 ± 0.7
[CH2-]/C(F)=C(/CS)[S+]1SC1C  40.2 ± 0.8

CSC(N)CC(C)=N  0.0
C=C(N)CC(N)SC  3.4 ± 0.6
[CH2-][S+]1C(N)CC1(C)N  44.5 ± 0.6

N#CCNC(N)CN  0.0
N=CCNC(=N)CN  1.1 ± 0.6
N=C(CN)C(=N)CN  2.8 ± 0.6
N=C1CNC1(N)CN  15.6 ± 0.6
NCC1(N)NC=C1N  22.3 ± 0.6
N=C(CN)NC[C]N  33.0 ± 0.6
C=NC(N)([C]N)CN  44.9 ± 0.6

C/C=C1\CCC(C)(SN)C1=O  0.0
C=CC(C)(SN)C(O)=C=CC  48.9 ± 0.8
CC#C[C@@]1(O)[C@H](C)[C@@]1(C)SN  52.2 ± 0.8
C/C(=C\CC(C)C#CO)SN  57.2 ± 0.8

C=C1CN(S)CP1O  0.0
CC12CN(S)CP1O2  10.4 ± 0.6
C=CCN(S)CP=O  21.3 ± 0.6
CC1=P(=[OH+])CN([S-])C1  29.3 ± 2.1